[R]CC(=O)OCC=C: computed barriers against R (electronic energies, gas phase; closed-shell steps only; lowest routes found; machine-learned potential, ±0.5 kcal/mol)

R = oxiranyl: C=CCOC(=O)CC1CO1 → O[C@]1(C[C@@H]2CO2)CC=CO1

barrier relative to R = H, reaction energy (kcal/mol)
- ethyl  -0.6  3.0
- cyclopropyl  -0.5  1.1
- cyclobutyl  -0.5  2.9
- silyl  -0.2  3.7
- dimethylphosphino  -0.1  1.7
- H  0.0  2.7
- amino  0.0  1.8
- allyl  0.2  2.7
- isopropyl  0.3  4.3
- methyl  0.6  2.8
- aminomethyl  0.6  4.6
- phenyl  0.7  1.9
- 4-cyanophenyl  0.8  1.4
- isopropenyl  1.0  2.5
- oxiranyl  1.1  1.2
- phenoxy  1.5  -2.0
- acetyl  1.6  -1.4
- propynyl  1.9  -0.6
- carboxy  2.0  1.6
- difluoromethyl  2.3  3.2
- cyanomethyl  2.6  1.7
- carboxymethyl  2.6  2.8
- cyano  2.6  -1.1
- fluoro  3.1  -1.4
- trifluoromethoxy  3.6  -1.6
(R = H: 75.2 kcal/mol)